[1,2] shift of a group: 6 computed examples (gas phase, no zero-point energy; machine-learned potential)

barrier, reaction energy in kcal/mol
O=C1C=C(c2ccncc2)C([O-])(OO)O1>>O=C1OC([O-])=CC1(OO)c1ccncc1  15 ± 1  3 ± 1
C1N[C@H]2SS[C@@H]12>>S=S1C2CNC21  25 ± 1  11 ± 1
CC(Br)SN>>C[CH-][S+](N)Br  31 ± 1  24 ± 1
C=COC#CN=C(C)C>>C=CC([O-])=C=[N+]=C(C)C  49 ± 2  -19 ± 1
C=C1NCC1=S>>C=C1[C]SCN1  52 ± 2  20 ± 1
O=[N+]([O-])C1CCN1>>O=NOC1CCN1  41 ± 1  1 ± 1